Calculated reaction energies (gas phase, electronic energies; products apart; closed-shell steps only; ±2 kJ/mol)

reaction, reaction energy (kJ/mol)
CC1(Br)CC=COC1>>Br.CC1=CC=COC1  85
CC1(Br)CC=COC1>>Br.C=C1CC=COC1  104
CC1(Br)CC=COC1>>Br.CC1=COC=CC1  77
CC1(Br)CC=COC1>>C=C(C)Br.C=CC=O  126
CC1(Br)CC=COC1>>C[C@@H]1CC=CO[C@@H]1Br  -2
CC1(Br)CC=COC1>>C#CCC(C)(Br)CO  118
N/C(C(=O)F)=C(/F)Cl>>NC1=C(F)OC1(F)Cl  153
N/C(C(=O)F)=C(/F)Cl>>N=C1[C@@](O)(F)[C@]1(F)Cl  225
N/C(C(=O)F)=C(/F)Cl>>N=C(C(=O)F)C(F)Cl  3
N/C(C(=O)F)=C(/F)Cl>>OC1(F)N/C1=C(/F)Cl  201
N/C(C(=O)F)=C(/F)Cl>>NC#CCl.O=C(F)F  176
C=NCC(C)C(C)=O>>C=C1OCNCC1C  14
C=NCC(C)C(C)=O>>CC1=C(C)OCNC1  -7
C=NCC(C)C(C)=O>>C=CC(C)=O.C=NC  108
C=NCC(C)C(C)=O>>C=NC/C(C)=C(/C)O  37
C=NCC(C)C(C)=O>>C=NC[C@@H]1C[C@]1(C)O  90